Easiest reactions found, calculated (gas phase, electronic energies; reactants and products apart; from a machine-learned potential)

product, barrier, reaction energy (kcal/mol)

From ClCC1=CCC1.OCPS
OCPS[C@@H]1CC[C@H]1CCl	41 ± 1	-28 ± 1  (addition)
OCPSC1(CCl)CCC1	44 ± 1	-25 ± 1  (addition)

* * *

From C=C1CCC(Cl)(CP)SC1
C=C1CC=C(CP)SC1.Cl	37 ± 1	17 ± 1  (loss of hydrogen chloride)
C=C(CS)C/C=C(/Cl)CP	71 ± 2	20 ± 1
C=C(CS)CC/C(Cl)=C/P	73 ± 2	21 ± 1
C[C@@]12CC[C@@](Cl)(SC1)[C@H]2P	87 ± 1	-12 ± 1
C=C(CCP)CCC(=S)Cl	91 ± 2	18 ± 1

* * *

From C/N=C/C#C[C@@H]1N[C@]1(C)O
C/N=C/C#CCNC(C)=O	39 ± 1	-31 ± 1
C/N=C/C#CC(N)C(C)=O	55 ± 2	-18 ± 1

* * *

From CC(O)CC(=O)CCO
C=C(O)CCO.CC=O	41 ± 1	28 ± 1  (loss of acetaldehyde)
C[C@@H]1C[C@](O)(CCO)O1	52 ± 1	14 ± 1
C[C@@H](O)C[C@@]1(O)CCO1	52 ± 1	15 ± 1
CC(O)C/C(O)=C/CO	59 ± 1	12 ± 1
C=CC(=O)CC(C)O.O	66 ± 1	13 ± 1  (loss of water)
C/C=C/C(=O)CCO.O	66 ± 1	14 ± 1  (loss of water)
CC(O)/C=C(\O)CCO	75 ± 1	13 ± 1  ([1,3] hydrogen shift)
C=O.CC(=O)CC(C)O	96 ± 1	20 ± 1  (loss of formaldehyde)

* * *

From C=NC(=C)/C(O)=C(/N)S
C=N/C(C)=C(\O)C(N)=S	17 ± 1	-22 ± 1  ([1,5] hydrogen shift)
C=C1NCSC(N)=C1O	24 ± 1	-19 ± 1
C=NC(=C)/C(O)=C(/[NH3+])[S-]	30 ± 1	15 ± 1  ([1,3] hydrogen shift)
C=NC1=C(O)C(N)(S)C1	35 ± 1	6 ± 1  (ring closure (ring of 4))

* * *

From C[C@@H]1OCC2=C=CCC[C@@H]21
C=CC#CCOC(C)C=C	42 ± 1	14 ± 1
C#CC1=CC(C)OC1.C=C	47 ± 1	18 ± 1  (retro-[4+2] cycloaddition)
CC1/C=C/CC=C=CCO1	59 ± 1	2 ± 1
C=CC1CCC=C=C1CO	70 ± 1	13 ± 1